Calculated reactions (gas phase, electronic energies; closed-shell steps only; from a machine-learned potential)

Reactions of CNNC(=O)C1=NN1
  CNNC(=O)N=C=N   barrier 90 ± 9 kJ/mol
  CN/N=C(\[O-])C1=N[NH2+]1   barrier 169 ± 2 kJ/mol  ([1,4] hydrogen shift)
  CN/N=C(/O)C1=NN1   barrier 212 ± 2 kJ/mol  ([1,3] hydrogen shift)
  C=N.N=C(O)C1=NN1   barrier 233 ± 2 kJ/mol


Reactions of N=CC1=CN=C=C1N
  N=CC1=CN=CC1=N   barrier 104 ± 9 kJ/mol  ([1,3] hydrogen shift)
  N=C=C1C=NC=C1N   barrier 310 ± 9 kJ/mol  ([1,5] hydrogen shift)


Reactions of O=C1COC1(O)NO
  O=C(CO)C(=O)NO   barrier 103 ± 2 kJ/mol
  O=C(CO)/C(O)=N/O   barrier 113 ± 2 kJ/mol
  NO.O=C1COC1=O   barrier 156 ± 2 kJ/mol
  O[C@@]12CO[C@]1(O)NO2   barrier 238 ± 2 kJ/mol
  O=CCO/C(O)=N/O   barrier 245 ± 2 kJ/mol
  C=O.O[C]NO.[C-]#[O+]   barrier 245 ± 3 kJ/mol
  O.O=C1CO/C1=N\O   barrier 245 ± 2 kJ/mol  (loss of water)


Reactions of CC1(OCF)CCNO1
  C=O.CC1(F)CCNO1   barrier 206 ± 3 kJ/mol  (loss of formaldehyde)
  CC(O)(CC=N)OCF   barrier 299 ± 9 kJ/mol
  C/C(=C\CNO)OCF   barrier 360 ± 3 kJ/mol
  C=NOC(C)(C)OCF   barrier 375 ± 9 kJ/mol


Reactions of CNOC(C)(C#N)C(=O)Cl
  CN1OC(C)(C#N)C1=O.Cl   barrier 110 ± 3 kJ/mol  (loss of hydrogen chloride)
  C/C(C#N)=C(/O)Cl.CN=O   barrier 169 ± 3 kJ/mol
  CC(=C=N)C(=O)Cl.CN=O   barrier 178 ± 3 kJ/mol
  C=N.CC(O)(C#N)C(=O)Cl   barrier 245 ± 3 kJ/mol


Reactions of NOC#C/C([S-])=C1\C2=C[S+]21
  C#CC1=C(C#CON)SS1   barrier 15 ± 3 kJ/mol